Computed reactions and their energies (gas phase, no zero-point energy; products apart; ±2 kJ/mol)

From SC1=C=CSCC1

| product | reaction energy (kJ/mol) | kind |
|---|---|---|
| S=C1C=CSCC1 | -169 | [1,3] hydrogen shift |
| [S-]C1=C=C[SH+]CC1 | 133 | [1,5] hydrogen shift |
| C#CC(=C)S.C=S | 132 | retro-[4+2] cycloaddition |
| C#CC(S)CC=S | 28 |  |